Calculated reaction path (gas phase, no zero-point energy; from a machine-learned potential, ±3 kJ/mol)

CC(Cl)ON1CCCPC1 → CC(Cl)OCN1CCCP1

Start (Å)
C 1.4 -2.6 0.4
C -0.0 -2.4 0.8
Cl -0.9 -3.9 0.7
O -0.7 -1.5 -0.2
N -0.3 -0.2 0.2
C 0.2 0.4 -1.1
C 0.8 1.8 -0.9
C -0.3 2.8 -0.4
P -1.2 2.2 1.1
C -1.5 0.5 0.6
H 1.5 -3.1 -0.6
H 1.9 -3.3 1.2
H 1.9 -1.7 0.5
H -0.2 -2.0 1.8
H 1.0 -0.3 -1.5
H -0.6 0.4 -1.8
H 1.2 2.1 -1.8
H 1.6 1.7 -0.2
H -1.0 2.9 -1.2
H 0.1 3.8 -0.2
H -0.0 2.0 1.9
H -2.3 0.4 -0.1
H -1.8 -0.0 1.5

Saddle point (Å), 228 kJ/mol above the start
C 1.1 -3.1 0.5
C -0.3 -2.5 0.7
Cl -1.5 -4.0 0.8
O -0.7 -1.7 -0.3
N -0.0 0.3 0.3
C 0.4 0.7 -1.0
C 0.9 2.1 -1.0
C -0.2 3.0 -0.4
P -1.0 2.2 1.1
C -1.3 0.2 0.5
H 1.1 -3.6 -0.5
H 1.4 -3.8 1.2
H 1.8 -2.3 0.5
H -0.4 -2.1 1.7
H 1.2 -0.0 -1.3
H -0.4 0.6 -1.7
H 1.2 2.5 -2.0
H 1.8 2.2 -0.3
H -1.0 3.1 -1.1
H 0.1 4.0 -0.1
H 0.2 2.1 1.9
H -2.1 0.3 -0.3
H -1.6 -0.2 1.5

Product (Å), -154 kJ/mol from the start
C 1.1 -3.2 0.7
C 0.2 -2.0 0.8
Cl -1.0 -2.3 2.1
O -0.4 -1.9 -0.4
N -0.7 0.5 -0.3
C 0.3 1.0 -1.3
C 0.7 2.4 -0.7
C -0.4 2.9 0.2
P -1.0 1.5 1.1
C -1.3 -0.7 -0.5
H 0.6 -4.1 0.5
H 1.6 -3.3 1.7
H 1.9 -3.0 -0.1
H 0.7 -1.1 1.1
H 1.1 0.4 -1.4
H -0.3 1.1 -2.2
H 0.9 3.1 -1.6
H 1.6 2.3 -0.1
H -1.3 3.3 -0.4
H -0.1 3.7 0.8
H 0.2 1.3 1.9
H -1.6 -0.8 -1.6
H -2.1 -0.9 0.2

Changing bonds at start, saddle and product (Å; atoms numbered as listed): O4-N5 1.45, 2.20, 2.39; P9-C10 1.85, 2.11, 2.76; O4-C10 2.31, 2.16, 1.44; N5-P9 2.77, 2.26, 1.70